Computed activation energies (electronic energies, gas phase; relative to separate molecules; closed-shell steps only)

reactant: CS[C@@H](C)[C@H](C)Br
product: Br.C/C=C(\C)SC
barrier: 52.4 ± 0.5 kcal/mol

reactant: CS[C@@H](C)[C@H](C)Br
product: CSC(C)CCBr
barrier: 72.8 ± 0.5 kcal/mol

reactant: CCC(C)C(=S)C(C)(C)Br
product: Br.C=C(C)C(=S)C(C)CC
barrier: 46.0 ± 0.7 kcal/mol

reactant: CCC(C)C(=S)C(C)(C)Br
product: C/C=C(\S)C(C)(C)Br.C=C
barrier: 51.9 ± 0.7 kcal/mol

reactant: CCC(C)C(=S)C(C)(C)Br
product: CC/C(C)=C(/S)C(C)(C)Br
barrier: 53.8 ± 0.7 kcal/mol

reactant: CCC(C)C(=S)C(C)(C)Br
product: CC[C@@H](C)C(=S)[C@H](C)CBr
barrier: 63.8 ± 0.7 kcal/mol

reactant: CC[C@@]1(NC)C[C@@H]1BO
product: BO.CCC1(NC)C=C1
barrier: 78.6 ± 0.6 kcal/mol

reactant: CC[C@@]1(NC)C[C@@H]1BO
product: CCC(=N)CC(C)BO
barrier: 85.0 ± 2.1 kcal/mol

reactant: CC[C@@]1(NC)C[C@@H]1BO
product: C/N=C1/CC1BO.CC
barrier: 112.5 ± 0.6 kcal/mol

reactant: C=CC(=C)OCl.CN1C=C1OP
product: CN1[C@@H]2CC=C(OCl)C[C@@]21OP
barrier: 12.9 ± 0.9 kcal/mol

reactant: C=CC(=C)OCl.CN1C=C1OP
product: CN1[C@@H]2CC(OCl)=CC[C@@]21OP
barrier: 17.2 ± 0.8 kcal/mol

reactant: C=CC(=C)OCl.CN1C=C1OP
product: C=CC(C)=O.CN1C=C1[O+]=P.[Cl-]
barrier: 28.6 ± 2.2 kcal/mol

reactant: C=CC(=C)OCl.CN1C=C1OP
product: C/C(=C\CPOC1=CN1C)OCl
barrier: 29.6 ± 0.8 kcal/mol

reactant: C=CCC(=C)C(C)(Cl)C(C)=O
product: C=C1CCCOC(=C)C1(C)Cl
barrier: 54.3 ± 0.8 kcal/mol

reactant: C=CCC(=C)C(C)(Cl)C(C)=O
product: C=C=O.C=CC/C(C)=C(/C)Cl
barrier: 69.3 ± 0.8 kcal/mol

reactant: C=CCC(=C)C(C)(Cl)C(C)=O
product: C=C1C[C@@H](C)CC(=O)[C@]1(C)Cl
barrier: 74.4 ± 0.8 kcal/mol

reactant: C=CCC(=C)C(C)(Cl)C(C)=O
product: C#CCC=C.CC(=O)C(C)Cl
barrier: 117.6 ± 0.8 kcal/mol

reactant: C=C[C@@](C)(N)[C@H]1C[C@@H]1O
product: C=CC(O)C/C=C(\C)N
barrier: 62.1 ± 0.7 kcal/mol

reactant: C=C[C@@](C)(N)[C@H]1C[C@@H]1O
product: C/C=C(/C)N.OC1C=C1
barrier: 66.6 ± 0.6 kcal/mol

reactant: C=C[C@@](C)(N)[C@H]1C[C@@H]1O
product: C=CC(C)(N)CCC=O
barrier: 72.0 ± 0.6 kcal/mol

reactant: C=C[C@@](C)(N)[C@H]1C[C@@H]1O
product: C=CC(C)(N)C/C=C/O
barrier: 72.8 ± 2.1 kcal/mol

reactant: C=C[C@@](C)(N)[C@H]1C[C@@H]1O
product: C[C@H]1N[C@@]1(C)[C@H]1C[C@@H]1O
barrier: 81.0 ± 2.1 kcal/mol

reactant: C=C[C@@](C)(N)[C@H]1C[C@@H]1O
product: C=CC(C)(N)C1=CC1.O
barrier: 85.6 ± 0.6 kcal/mol

reactant: C=C[C@@](C)(N)[C@H]1C[C@@H]1O
product: C=CC(C)=N.OC1CC1
barrier: 102.0 ± 0.7 kcal/mol

reactant: C=C[C@@](C)(N)[C@H]1C[C@@H]1O
product: C=C.CC(=N)[C@H]1C[C@@H]1O
barrier: 103.2 ± 0.6 kcal/mol

reactant: C=C[C@@](C)(N)[C@H]1C[C@@H]1O
product: C[C@@]1(N)CC[C@H]2[C@H](O)[C@H]21
barrier: 106.2 ± 0.6 kcal/mol